Isomers, calculated energies in kJ/mol (gas phase, no zero-point energy; best shapes found; from a machine-learned potential, ±3 kJ/mol)

| isomer | energy |
|---|---|
| C/C(=C/C=N)CC(C)C | 0 |
| C/C(=C\C=N)CC(C)C | 0 |
| CC(=C=CN)CC(C)C | 76 |
| C=C(/[C-]=C\[NH3+])CC(C)C | 302 |